Loss of carbon dioxide, calculated (gas phase, electronic energies; products apart, ions in contact; closed-shell steps only)

barrier, reaction energy in kJ/mol
- C=C/C(CCC(=O)O)=[O+]\C(C)(C)C → C=C/C(CC)=[O+]\C(C)(C)C.O=C=O: 377 ± 2, 5 ± 2
- O=C1OC2NC=C12 → C#CC=N.O=C=O: 177 ± 2, -175 ± 2
- C/C(=C/C(=O)O)CN → C=C(C)CN.O=C=O: 290 ± 2, -11 ± 2
- O=C(O)CC/C=[NH+]/[B-](F)(F)F → CC/C=[NH+]/[B-](F)(F)F.O=C=O: 340 ± 3, -20 ± 3
- C=C(CC)C(C)C(=O)O → C/C=C(/C)CC.O=C=O: 163 ± 2, -25 ± 2